Calculated reactions, lowest barriers found (electronic energies, gas phase; reactants and products apart; closed-shell steps only)

{"reactant": "C=CNN(CCl)OCCl", "reactions_kcal_mol": [{"product": "C=C/N=N/CCl.C=O.Cl", "barrier": 14.0, "reaction_energy": 2.9, "error": 0.7}, {"product": "C=CNNCCl.O=CCl", "barrier": 36.8, "reaction_energy": -22.7, "error": 2.1}, {"product": "C=NOCCl.N=CCCl", "barrier": 60.7, "reaction_energy": -3.4, "error": 0.6}]}

{"reactant": "C[C@@H]1[C@@H]2CN(O2)[C@@H]1P", "reactions_kcal_mol": [{"product": "C=N[C@H](P)[C@H](C)C=O", "barrier": 25.8, "reaction_energy": -42.7, "error": 2.1}, {"product": "C[C@@H]1[C@@H]2CN(P)[C@H]1O2", "barrier": 43.8, "reaction_energy": -34.5, "error": 0.6}]}

{"reactant": "C#Cc1cnn[nH]1.CCC1C2=C1C2", "reactions_kcal_mol": [{"product": "CC[C@@H]1[C@]23C[C@]12C=C=C1NN=N[C@H]13", "barrier": 6.1, "reaction_energy": -52.8, "error": 0.9, "type": "[4+2] cycloaddition"}]}

{"reactant": "CC1=CN=CCC1CO", "reactions_kcal_mol": [{"product": "C[C@@H]1C=NC=C[C@@H]1CO", "barrier": 44.5, "reaction_energy": 4.3, "error": 0.6, "type": "[1,5] hydrogen shift"}, {"product": "CC1=C(CO)CCN=C1", "barrier": 46.2, "reaction_energy": 0.9, "error": 0.6, "type": "[1,5] hydrogen shift"}, {"product": "CC1=CN[C@@H]2C[C@H]1CO2", "barrier": 50.0, "reaction_energy": -7.6, "error": 0.6}, {"product": "CC1=CCC(CO)N=C1", "barrier": 54.2, "reaction_energy": -3.0, "error": 0.6, "type": "[1,5] shift of a group"}, {"product": "C[C@@H]1C=N[C@@H]2C[C@H]1CO2", "barrier": 56.3, "reaction_energy": -5.2, "error": 0.7}, {"product": "C[C@@H]1C=N[C@H]2C[C@@]12CO", "barrier": 62.8, "reaction_energy": 10.3, "error": 0.6}, {"product": "C[C@@]12C=NCC[C@@H]1CO2", "barrier": 67.8, "reaction_energy": 11.2, "error": 0.6}, {"product": "C[C@@]12CN=CC[C@@H]1CO2", "barrier": 70.2, "reaction_energy": 9.3, "error": 0.6}, {"product": "C=O.CC1=CN=CCC1", "barrier": 93.6, "reaction_energy": 20.1, "error": 0.6, "type": "loss of formaldehyde"}]}

{"reactant": "NN[C]C1=CC1.[C-]#[N+]C(=S)OC", "reactions_kcal_mol": [{"product": "[CH]N(C(=S)OC)/C(=N/N)C1=CC1", "barrier": 29.8, "reaction_energy": -21.0, "error": 2.2, "type": "addition"}]}

{"reactant": "ClC1=NC=NCC1", "reactions_kcal_mol": [{"product": "C=N/C=N\\C(=C)Cl", "barrier": 42.8, "reaction_energy": 28.6, "error": 0.5, "type": "ring opening"}, {"product": "ClC1CC=NC=N1", "barrier": 45.6, "reaction_energy": 3.8, "error": 0.5, "type": "[1,5] hydrogen shift"}, {"product": "ClC1=CCNC=N1", "barrier": 52.6, "reaction_energy": 0.9, "error": 0.5, "type": "[1,5] hydrogen shift"}, {"product": "Cl[C@@]12C[C@@H]1NC=N2", "barrier": 64.6, "reaction_energy": 13.5, "error": 0.5}, {"product": "ClC1=N[CH-][NH+]=CC1", "barrier": 66.5, "reaction_energy": 22.6, "error": 0.5, "type": "[1,2] hydrogen shift"}, {"product": "Cl[C@@H]1N=CN2C[C@H]12", "barrier": 72.9, "reaction_energy": 20.6, "error": 0.5}]}

{"reactant": "C[C@@H](F)/C=C(\\F)[C@H](F)NN", "reactions_kcal_mol": [{"product": "CC(F)/C=C(F)/C=N/N.F", "barrier": 47.2, "reaction_energy": 4.8, "error": 0.7, "type": "loss of hydrogen fluoride"}, {"product": "CC(F)/C=C(F)/C=N\\N.F", "barrier": 49.5, "reaction_energy": 5.2, "error": 0.7, "type": "loss of hydrogen fluoride"}, {"product": "C=C/C=C(\\F)C(F)NN.F", "barrier": 59.5, "reaction_energy": 11.3, "error": 0.7, "type": "loss of hydrogen fluoride"}, {"product": "CC(F)/C=C(\\F)[C-](F)N[NH3+]", "barrier": 69.0, "reaction_energy": 67.5, "error": 0.7, "type": "[1,3] hydrogen shift"}, {"product": "CC(F)C=C=C(F)NN.F", "barrier": 90.7, "reaction_energy": 30.4, "error": 0.7, "type": "loss of hydrogen fluoride"}, {"product": "CC(F)/C=C\\F.N/N=C\\F", "barrier": 93.8, "reaction_energy": 18.9, "error": 0.7}]}

{"reactant": "N=NC(=[NH2+])[B-](=O)O", "reactions_kcal_mol": [{"product": "N=NC(=N)B(O)O", "barrier": 8.8, "reaction_energy": -23.7, "error": 0.5, "type": "[1,4] hydrogen shift"}, {"product": "N#N.[NH2+]=C=[B-](O)O", "barrier": 18.5, "reaction_energy": -36.1, "error": 2.1, "type": "loss of nitrogen"}]}

{"reactant": "C/N=C(/CO)N(N)C=N", "reactions_kcal_mol": [{"product": "C=N[C@@]1(CO)[C@@H](N)N1N", "barrier": 57.1, "reaction_energy": 26.7, "error": 0.7}, {"product": "CN/C(=C/O)N(N)C=N", "barrier": 59.3, "reaction_energy": 4.3, "error": 0.6, "type": "[1,3] hydrogen shift"}, {"product": "C=N/C(CO)=N/C=N.N", "barrier": 67.9, "reaction_energy": 1.2, "error": 2.1, "type": "loss of ammonia"}, {"product": "C=N/C(CO)=N\\C=N.N", "barrier": 74.3, "reaction_energy": -2.1, "error": 2.1, "type": "loss of ammonia"}, {"product": "CNC1(CO)N=CN1N", "barrier": 92.6, "reaction_energy": 18.9, "error": 0.6}]}

{"reactant": "CN1N=CN[C@@](C)(N)[C@H]1Br", "reactions_kcal_mol": [{"product": "CN1N=C[N-][C@@](C)([NH3+])[C@H]1Br", "barrier": 50.6, "reaction_energy": 34.4, "error": 0.7, "type": "[1,3] hydrogen shift"}, {"product": "C/C(N)=C/Br.C/N=N/C=N", "barrier": 72.8, "reaction_energy": 44.6, "error": 0.7, "type": "retro-[4+2] cycloaddition"}, {"product": "CC(=N)C(Br)N(C)NC=N", "barrier": 77.1, "reaction_energy": 21.1, "error": 0.7}]}

{"reactant": "C=C(OC)C(C)(O)/C=C/S", "reactions_kcal_mol": [{"product": "CO[C@@]1(C)[C@H](C=S)[C@]1(C)O", "barrier": 40.1, "reaction_energy": 7.0, "error": 0.7}, {"product": "CO[C@@]1(C)[C@H]([C]S)[C@]1(C)O", "barrier": 60.0, "reaction_energy": 46.8, "error": 0.7}, {"product": "C=C(OC)C(C)(O)CC=S", "barrier": 64.7, "reaction_energy": -2.5, "error": 0.7, "type": "[1,3] hydrogen shift"}, {"product": "C=C(OC)/C(C)=C/C=S.O", "barrier": 68.7, "reaction_energy": 8.7, "error": 0.7, "type": "loss of water"}, {"product": "CO[C@@]1(O)C[C@]1(C)/C=C/S", "barrier": 75.1, "reaction_energy": 6.3, "error": 2.1}, {"product": "C=C(OC)C(C)=O.C=CS", "barrier": 76.9, "reaction_energy": 11.3, "error": 0.7}]}

{"reactant": "C1=C2CCCC(N1)O2", "reactions_kcal_mol": [{"product": "[O-]C1=C[NH+]=CCCC1", "barrier": 28.8, "reaction_energy": -14.7, "error": 0.6, "type": "ring opening"}, {"product": "C1C[C@@H]2O[C@@]3(C1)CN23", "barrier": 66.7, "reaction_energy": 17.1, "error": 2.1}, {"product": "OC1CCC=C=CN1", "barrier": 71.2, "reaction_energy": 4.2, "error": 0.6}]}